Hydrogen shift, calculated (gas phase, electronic energies; closed-shell steps only)

(barrier, reaction energy; eV)
C/C(O)=C1\C=CC=[S+]1>>CC(=O)c1ccc[sH+]1  1.87 ± 0.03  1.48 ± 0.03
CC1=CCN=C(F)N(C)C1=O>>CC1=C([O-])[NH+](C)C(F)=NC=C1  2.16 ± 0.03  1.47 ± 0.03
C=NC1=CCCCO1>>C=N[C-]1CCCC=[O+]1  2.53 ± 0.02  1.87 ± 0.09
CCN1COC=N1>>CC[N+]1=COC[N-]1  2.68 ± 0.02  1.13 ± 0.02
C=C1NCCC(C)=C1C>>C=C1[NH2+]CC=C(C)[C-]1C  2.75 ± 0.03  2.03 ± 0.03
C1SN[C@H]2CN[C@@H]1C2>>[CH-]1SN[C@H]2C[NH2+][C@@H]1C2  2.88 ± 0.02  2.31 ± 0.03
O=C1OC2=NOC(C2)C1=O>>O=C1OC2=CC([OH+][N-]2)C1=O  2.98 ± 0.03  2.74 ± 0.04
C[C@H]1CNC[C@@H](Cl)C1>>CC1C[NH2+]C[C-](Cl)C1  3.11 ± 0.03  2.92 ± 0.02
O=C1CNOCC1O>>O=C1C[NH2+]O[CH-]C1O  3.14 ± 0.02  3.10 ± 0.02
C=C1CNC[C@H](Cl)[C@@H]1C>>C=C1C[NH2+]C[C-](Cl)C1C  3.15 ± 0.03  2.99 ± 0.03
NC(=S)Cc1ccco1>>N=C([S-])CC1=CCC=[O+]1  3.45 ± 0.03  3.36 ± 0.03
CCC1COCCN1C>>CCC1CO[CH-]C[NH+]1C  3.54 ± 0.03  3.07 ± 0.03